Lowest calculated barriers found (electronic energies, gas phase; reactants and products apart; closed-shell steps only; from a machine-learned potential, ±0.03 eV)

{
 "reactant": "BOC=C.NC1=C(O)CO1",
 "reactions_ev": [
  {
   "product": "BO[C@H](C)[C@]1(N)OCC1=O",
   "barrier": 0.78,
   "reaction_energy": -2.14,
   "type": "addition"
  },
  {
   "product": "BO[C@H](C)[C@@]1(N)OCC1=O",
   "barrier": 0.84,
   "reaction_energy": -2.08,
   "type": "addition"
  },
  {
   "product": "BOCCC1(N)OCC1=O",
   "barrier": 1.0,
   "reaction_energy": -1.91,
   "type": "addition"
  },
  {
   "product": "BO[C@H](C)[C@]1(O)COC1=N",
   "barrier": 1.19,
   "reaction_energy": -2.16,
   "type": "addition"
  }
 ]
}

{
 "reactant": "CNC/C(=C/O)CN",
 "reactions_ev": [
  {
   "product": "C=C(CN)CO.C=N",
   "barrier": 2.53,
   "reaction_energy": 0.99
  },
  {
   "product": "C=C(C=O)CN.CN",
   "barrier": 2.72,
   "reaction_energy": 0.53,
   "type": "loss of methylamine"
  },
  {
   "product": "CNCC(C=O)CN",
   "barrier": 3.06,
   "reaction_energy": -0.1,
   "type": "[1,3] hydrogen shift"
  },
  {
   "product": "CNCC1(CO)CN1",
   "barrier": 3.95,
   "reaction_energy": 0.65
  }
 ]
}